Computed reactions and their energies (gas phase, no zero-point energy; products apart, ions in contact; closed-shell steps only)

C[C@H](O)[C@H:1]([OH:2])[O:3]c1ccccc1 → CC(O)[CH:1]=[O:2].c1ccc([OH:3])cc1 (fragmentation): broken C1–O3, O2–H4; formed O3–H4; reaction energy 57 ± 2 kJ/mol

C[C@H:2](O)[C@H:1](O)[O:3]c1cccc[cH:4]1 → C/[C:2](O)=[CH:1]\O.C1=CC(=[O:3])[CH2:4]C=C1 (fragmentation): broken C1–O3, C2–H5; formed C4–H5; reaction energy 178 ± 2 kJ/mol

O[C@H](Oc1ccccc1)[C@@H:1]([OH:2])[CH3:3] → OC(Oc1ccccc1)[CH:1]=[CH2:3].[OH2:2] (loss of water): broken C1–O2, C3–H4; formed O2–H4; reaction energy 81 ± 2 kJ/mol

O[C@@H](Oc1ccccc1)[C@H:1]([OH:2])[CH3:3] → OC(Oc1ccccc1)[CH:1]=[O:2].[CH4:3] (loss of methane): broken C1–C3, O2–H4; formed C3–H4; reaction energy 73 ± 2 kJ/mol

O[C@@H](c1ccncc1)[C@H:1](O)[CH2:2][Cl:3] → OC(c1ccncc1)[C:1](O)=[CH2:2].[ClH:3] (loss of hydrogen chloride): broken C1–H4, C2–Cl3; formed Cl3–H4; reaction energy 72 ± 4 kJ/mol

O[C@@H](c1ccn[cH:2][cH:3]1)[C@@H](CCl)[OH:1] → O[C@H]1C2=CC=N[CH2:2][C@@H:3]2[O:1][C@@H]1CCl (rearrangement): broken O1–H4; formed O1–C3, C2–H4; reaction energy 117 ± 4 kJ/mol

O[C@@H:1](c1ccncc1)[C@@H:2](CCl)[OH:3] → ClC[CH:2]=[O:3].O[CH2:1]c1ccncc1 (fragmentation): broken C1–C2, O3–H4; formed C1–H4; reaction energy 98 ± 4 kJ/mol

O[C@@H:3](CCl)[C@@H:1](c1ccncc1)[OH:2] → O[CH2:3]CCl.c1cc([CH:1]=[O:2])ccn1 (fragmentation): broken C1–C3, O2–H4; formed C3–H4; reaction energy 74 ± 4 kJ/mol

O[C@@H](CCl)[C@H:1]([OH:2])[c:3]1ccncc1 → OC(CCl)[CH:1]=[O:2].c1c[cH:3]ccn1 (fragmentation): broken C1–C3, O2–H4; formed C3–H4; reaction energy 78 ± 4 kJ/mol

NC[C:2](=C=[CH2:1])[O:3]C=[CH2:4] → NC[C:2]#C[CH2:1][CH2:4]C=[O:3] ([3,3] sigmatropic shift): broken C2–O3; formed C1–C4; reaction energy -71 ± 2 kJ/mol

C=[C:1]=C(CN)OC=[CH2:2] → C=[C:1]1[C-](CN)[O+]=C[CH2:2]1 (ring closure (ring of 5)): formed C1–C2; reaction energy 37 ± 9 kJ/mol

C=[CH:4][O:3][C:2](=C=[CH2:1])CN → C=[C:4]=[O:3].NC[C:2]#C[CH3:1] (loss of ketene): broken C2–O3, C4–H5; formed C1–H5; reaction energy 10 ± 2 kJ/mol

C=C=[C:1]([CH2:2]N)[O:3]C=[CH2:4] → C(=[O:3])[CH3:4].C=C=[C:1]=[CH:2]N (loss of acetaldehyde): broken C1–O3, C2–H5; formed C4–H5; reaction energy 33 ± 2 kJ/mol

C=C=C(C[NH2:1])O[CH:2]=[CH2:3] → C=C=C1C[NH:1][CH:2]([CH3:3])O1 (rearrangement): broken N1–H4; formed N1–C2, C3–H4; reaction energy -76 ± 2 kJ/mol

O=C(OS)[S:1][C:2](F)(Cl)[O:3][F:4] → O=C(OS)[S:1][O:3][C:2](F)(Cl)[F:4] (rearrangement): broken S1–C2, O3–F4; formed S1–O3, C2–F4; reaction energy -310 ± 3 kJ/mol

O=C(OS)S[C:1](F)([Cl:2])[O:3][F:4] → O=C(OS)S[C:1](F)([O:3][Cl:2])[F:4] (rearrangement): broken C1–Cl2, O3–F4; formed C1–F4, Cl2–O3; reaction energy -187 ± 3 kJ/mol

C=C(C(C)(N)C[NH2:3])[CH:2]=[CH2:1] → C=C1[C@](C)(N)C[NH:3][C@H:2]1[CH3:1] (rearrangement): broken N3–H4; formed C1–H4, C2–N3; reaction energy -59 ± 3 kJ/mol

C=CC(=C)[C:1](CN)([CH3:2])[NH2:3] → C=CC(=C)[C:1](CN)=[CH2:2].[NH3:3] (loss of ammonia): broken C1–N3, C2–H4; formed N3–H4; reaction energy 60 ± 3 kJ/mol

CC(N)(C[NH2:3])C(C=[CH2:1])=[CH2:2] → CC1(N)C[NH:3][CH2:2]/C1=C/[CH3:1] (rearrangement): broken N3–H4; formed C1–H4, C2–N3; reaction energy -47 ± 3 kJ/mol

C=[C:2](C=[CH2:1])[C:3](N)(CN)[CH3:4] → C=[C:2]=C[CH3:1].NC[C:3](N)=[CH2:4] (fragmentation): broken C2–C3, C4–H5; formed C1–H5; reaction energy 123 ± 3 kJ/mol

C[Si](C)(C)[C@H](O)[C@H](C[C:2](C)=[CH2:3])[OH:1] → C[Si](C)(C)[C@H](O)[C@@H]1C[C@@H:2](C)[CH2:3][O:1]1 (rearrangement): broken O1–H4; formed O1–C3, C2–H4; reaction energy -33 ± 4 kJ/mol

C=C(C)C[C@H](O)[C@@H](O)[Si:1](C)([CH3:2])[CH3:3] → C=C(C)C[C@H](O)[C@@H](O)[Si:1](C)=[CH2:2].[CH4:3] (loss of methane): broken Si1–C3, C2–H4; formed C3–H4; reaction energy 213 ± 4 kJ/mol

OC[CH2:3][C@H:1]([C@H](O)c1ccc(C(F)(F)F)cc1)[OH:2] → OC(c1ccc(C(F)(F)F)cc1)[CH:1]=[O:2].OC[CH3:3] (loss of ethanol): broken C1–C3, O2–H4; formed C3–H4; reaction energy 66 ± 5 kJ/mol

CSC(=O)[CH2:1][C:2](=O)[O-] → CSC([O-])=[CH2:1].O=[C:2]=O (dissociation): broken C1–C2; reaction energy 50 ± 2 kJ/mol

CSC(=O)[CH2:1]C(=O)[O-:2] → CSC(=O)/[CH:1]=C(/[O-])[OH:2] ([1,3] hydrogen shift): broken C1–H3; formed O2–H3; reaction energy -32 ± 2 kJ/mol

CS[C:1](=O)[CH2:2]C(=O)[O-:3] → CS[C:1](=O)[O:3]C([O-])=[CH2:2] ([1,3] shift of a group): broken C1–C2; formed C1–O3; reaction energy 91 ± 2 kJ/mol

O=C(CC(=O)[S:2][CH3:3])[O-:1] → O=C(CC(=O)[S-:2])[O:1][CH3:3] ([1,5] shift of a group): broken S2–C3; formed O1–C3; reaction energy 11 ± 2 kJ/mol